Computed reactions, easiest found (electronic energies, gas phase; reactants and products apart; machine-learned potential)

From N#CC(O)N=O.NC(O)=C=O

| product | reaction energy (kcal/mol) | barrier (kcal/mol) |
|---|---|---|
| N=C(C(=O)C(N)=O)C(O)N=O | -55.4 ± 0.8 | 7.5 ± 0.8 |
| N=C(O)C(=O)C(=N)C(O)N=O | -40.9 ± 0.8 | 13.0 ± 0.8 |
| NC(=O)C(=O)/N=C/C(O)N=O | -56.3 ± 0.8 | 26.4 ± 0.8 |

* * *

From C=CC(C)(C)OCC=O

| product | reaction energy (kcal/mol) | barrier (kcal/mol) |
|---|---|---|
| CC=C(C)C.O=CC=O | +8.3 ± 0.4 | 41.2 ± 0.4 |
| CC1(C)CCOC=CO1 | -3.7 ± 0.4 | 49.2 ± 0.4 |
| C=CC(=C)C.O=CCO | +11.0 ± 0.4 | 68.0 ± 0.4 |
| CC1(C)CCC(C=O)O1 | -23.3 ± 0.4 | 84.2 ± 0.4 |